Isomers by computed energy, kJ/mol (gas phase, electronic energies; best shapes found; machine-learned potential)

O=C(C=P)COC(=O)Cl  0
O=C1COC(Cl)=PC1O  42 ± 3
O=C(CO)C1OC(Cl)=P1  78 ± 3
O=C1CO[C@@]2(Cl)O[C@@H]1P2  82 ± 3
O=CC(=O)COC(=P)Cl  115 ± 3
O[C@@]12CO[C@@]3(Cl)O[C@@H]1P32  118 ± 3
OC1=CO[C@@]2(Cl)O[C@@H]1P2  134 ± 3
O=CCOC1(Cl)OC=P1  150 ± 3

C=C(F)C1=NPNO1  0
C=CC(=O)N(F)P=N  26 ± 2
C=C=C1N=[PH](F)NO1  63 ± 3
C=C1N2PNOC12F  130 ± 3
C=C=C1ONPN1F  327 ± 2
C=C=C([O-])N(F)[PH]#[NH+]  379 ± 9

O=C(O)CBr  0
COC(=O)Br  41 ± 1
O=C(Br)CO  54 ± 2
OC1(Br)CO1  168 ± 1

O=C1PCCS1  0
OC1=PCCS1  46 ± 2
O=C=PCCS  71 ± 2
C=PC(=O)SC  80 ± 2
C=CPC(=O)S  93 ± 2
C=CPC(O)=S  101 ± 2
O=CPCC=S  129 ± 2